Isomers by computed energy, kcal/mol (electronic energies, gas phase; best shapes found; from a machine-learned potential, ±0.6 kcal/mol)

isomer,energy
CCC1=NCC1=C(C)C,0
C=NC(=C=C(C)C)CC,14
C/C=C1/N2CC12C(C)C,32
CCC1=NC=C1C(C)C,34

isomer,energy
CCN(C)B1CC(C)O1,0
C=NB(CC)CC(C)O,31
CCB1CC(C)ON1C,46
C=CCB(CC)N(C)O,63